Computed barriers and reaction energies (gas phase, electronic energies; relative to separate molecules; products apart, ions in contact; closed-shell steps only; machine-learned potential)

C[C:3]1=[C:4](Cl)SC1.OC[NH:2]C(F)=[CH2:1] → C[C@:3]1([CH2:1]/C(F)=[N:2]/CO)CS[C@@H:4]1Cl (addition): broken N2-H5; formed C1-C3, H5-C4; barrier 31.6 ± 0.8 kcal/mol, energy change -31.5 ± 0.8 kcal/mol

Cl[C:4]1=C([CH3:3])CS1.OCN[C:2](F)=[CH2:1] → OCN[C@@:2](F)([CH3:1])[C@:4]1(Cl)SCC1=[CH2:3] (addition): broken C3-H5; formed C1-H5, C2-C4; barrier 40.5 ± 0.9 kcal/mol, energy change -25.4 ± 0.8 kcal/mol

---

CC1=CCC1[CH:4]=C=[N:3][O:2][CH3:1] → CC1=CCC1[CH2:4]C#[N:3].[CH2:1]=[O:2] (loss of formaldehyde): broken C1-H5, O2-N3; formed C4-H5; barrier 19.3 ± 0.8 kcal/mol, energy change -49.0 ± 0.7 kcal/mol

CON=[C:1]=C[CH:2]1CC=C1C → CO/N=[CH:1]/C=[C:2]1\CC=C1C ([1,3] hydrogen shift): broken C2-H3; formed C1-H3; barrier 63.2 ± 0.7 kcal/mol, energy change -21.7 ± 0.7 kcal/mol

---

O=C(F)OON1S[NH:3]1.O=[C:2]=NC=[CH2:1] → O=C(F)OON1S[N:3]1[C:2](=O)/N=C\[CH3:1] (addition): broken N3-H4; formed C1-H4, C2-N3; barrier 42.0 ± 0.9 kcal/mol, energy change -10.0 ± 0.9 kcal/mol

---

C=[N:2][O:3]C(=O)F.O=C(Cl)SC=[CH2:1] → C=[N:2][CH2:1]/C=[S+]/C(=O)Cl.[O-]C(F)=[O:3] (substitution at nitrogen): broken N2-O3; formed C1-N2; barrier 44.3 ± 2.2 kcal/mol, energy change 29.4 ± 2.2 kcal/mol

C=NO[C:3](=O)[F:4].O=C(Cl)S[CH:2]=[CH2:1] → C=NO[C:3](=O)[CH:2](SC(=O)Cl)[CH2:1][F:4] (two become one): broken C3-F4; formed C1-F4, C2-C3; barrier 56.8 ± 0.9 kcal/mol, energy change -14.8 ± 0.8 kcal/mol

C=NO[C:4](F)=[O:5].O=[C:3](Cl)[S:2]C=[CH2:1] → C=NO[C:4](F)([CH2:1]C=[S:2])[O:5][C:3](=O)Cl (two become one): broken S2-C3; formed C1-C4, C3-O5; barrier 61.9 ± 0.9 kcal/mol, energy change -1.7 ± 0.8 kcal/mol

C=NO[C:2](F)=[O:3].C=[CH:1]SC(=O)Cl → C=NO[C:2](F)([C:1](=C)SC(=O)Cl)[OH:3] (addition): broken C1-H4; formed C1-C2, H4-O3; barrier 76.8 ± 0.8 kcal/mol, energy change -6.8 ± 0.8 kcal/mol

---

CC(C(C)(C)N)[C:1](C)([CH3:2])[Br:3] → CC(C(C)(C)N)[C:1](C)=[CH2:2].[BrH:3] (loss of hydrogen bromide): broken C1-Br3, C2-H4; formed Br3-H4; barrier 40.4 ± 0.8 kcal/mol, energy change 17.2 ± 0.8 kcal/mol

CC(C)(N)[CH:1](C)[C:2](C)(C)[Br:3] → CC(C)(N)[C:1](C)=[C:2](C)C.[BrH:3] (loss of hydrogen bromide): broken C1-H4, C2-Br3; formed Br3-H4; barrier 44.3 ± 0.7 kcal/mol, energy change 20.9 ± 0.8 kcal/mol

C[CH:1]([C:2](C)(C)N)[C:3](C)(C)[Br:4] → C[CH:1]([C:3](C)(C)[C:2](C)(C)N)[Br:4] (rearrangement): broken C1-C2, C3-Br4; formed C1-Br4, C2-C3; barrier 50.2 ± 0.7 kcal/mol, energy change 1.7 ± 0.7 kcal/mol

CC(C(C)(C)Br)[C:1](C)([CH3:2])[NH2:3] → CC(C(C)(C)Br)[C:1](C)=[CH2:2].[NH3:3] (loss of ammonia): broken C1-N3, C2-H4; formed N3-H4; barrier 71.5 ± 0.7 kcal/mol, energy change 10.8 ± 0.7 kcal/mol

CC(C)(Br)[CH:1](C)[C:2](C)(C)[NH2:3] → CC(C)(Br)[CH2:1]C.C[C:2](C)=[NH:3] (fragmentation): broken C1-C2, N3-H4; formed C1-H4; barrier 93.8 ± 0.7 kcal/mol, energy change 7.8 ± 0.7 kcal/mol

---

CCC(=N)C(=C(C)[CH3:2])C(C)=[O:1] → CCC(=N)/C(C(C)=[CH2:2])=C(\C)[OH:1] ([1,5] hydrogen shift): broken C2-H3; formed O1-H3; barrier 32.2 ± 0.8 kcal/mol, energy change 8.8 ± 0.8 kcal/mol

CCC(=N)C(=C(C)C)C([CH3:1])=[O:2] → CCC(=N)C(=C(C)C)C(=[CH2:1])[OH:2] ([1,3] hydrogen shift): broken C1-H3; formed O2-H3; barrier 66.0 ± 0.8 kcal/mol, energy change 11.4 ± 0.8 kcal/mol

---

C[C@H](O)ON1[CH2:1]C=C[C@@:2]1(C)[Cl:3] → CC(O)On1[cH:1]cc[c:2]1C.[ClH:3] (loss of hydrogen chloride): broken C1-H4, C2-Cl3; formed Cl3-H4; barrier 18.0 ± 0.8 kcal/mol, energy change 0.1 ± 0.8 kcal/mol

C[C@@H](ON1C[CH:2]=[CH:3][C@@]1(C)Cl)[OH:1] → C[C@H]1ON2C[CH2:2][C@@H:3]([C@@]2(C)Cl)[O:1]1 (rearrangement): broken O1-H4; formed O1-C3, C2-H4; barrier 71.9 ± 0.8 kcal/mol, energy change -3.5 ± 0.8 kcal/mol

C[C@H](O)O[N:1]1[C@](C)(Cl)C=C[CH2:2]1 → CC(O)O[NH+:1]1C(C)(Cl)[CH-]C=[CH:2]1 ([1,2] hydrogen shift): broken C2-H3; formed N1-H3; barrier 81.3 ± 0.8 kcal/mol, energy change 53.8 ± 0.8 kcal/mol

C[C@H](O)[O:1]N1[C@](C)(Cl)C=C[CH2:2]1 → C[C@H](O)[OH+:1]N1[C@](C)(Cl)[CH-]C=[CH:2]1 ([1,3] hydrogen shift): broken C2-H3; formed O1-H3; barrier 98.1 ± 0.8 kcal/mol, energy change 97.3 ± 0.8 kcal/mol

---

C1O[PH:1][C@H]2O[C@@H]12.C[C:2](Cl)=[C:3]=S → C[C@@:2](Cl)([P:1]1OC[C@@H]2O[C@@H]21)[CH:3]=S (addition): broken P1-H4; formed P1-C2, H4-C3; barrier 13.2 ± 0.8 kcal/mol, energy change -35.5 ± 0.8 kcal/mol

C1OP[C@H]2[O:1][C@@H:2]12.C[C:3](Cl)=[C:4]=S → C[C@@:3]1(Cl)[C@H:2]2COP[C@H]2[O:1][C:4]1=S (two become one): broken O1-C2; formed O1-C4, C2-C3; barrier 43.4 ± 2.2 kcal/mol, energy change -64.6 ± 0.8 kcal/mol